Easiest reactions found, calculated (gas phase, no zero-point energy; products apart; closed-shell steps only)

**CN=C=NC(C)(C)NC**
1. CN=C(C)C.CNC#N; Ea = 0.90 ± 0.03 eV, energy change 0.46 ± 0.03 eV
2. CNC1=NC(C)(C)NC1; Ea = 3.24 ± 0.03 eV, energy change -0.96 ± 0.03 eV

**CC1=CCC2=C1OCO2**
1. CC1=C2OCOC2=CC1; Ea = 1.28 ± 0.02 eV, energy change -0.35 ± 0.02 eV  ([1,5] hydrogen shift)
2. CC1=C2OCOC2C=C1; Ea = 1.54 ± 0.02 eV, energy change -0.04 ± 0.02 eV  ([1,5] hydrogen shift)
3. CC1=CCC2=[O+][CH-]OC12; Ea = 3.04 ± 0.02 eV, energy change 1.61 ± 0.02 eV  (hydrogen shift)

**S/N=C\NCNS**
1. C=N/C=N\S.NS; Ea = 2.28 ± 0.02 eV, energy change 0.81 ± 0.02 eV
2. [S-][NH2+]CN/C=N\S; Ea = 2.46 ± 0.02 eV, energy change 0.31 ± 0.02 eV
3. C=NS.N/C=N\S; Ea = 2.53 ± 0.02 eV, energy change 0.46 ± 0.02 eV

**CON1CC1(C)CO**
1. C=O.CC1(CO)CN1; Ea = 2.28 ± 0.09 eV, energy change -0.82 ± 0.02 eV  (loss of formaldehyde)
2. CONC/C(C)=C/O; Ea = 2.48 ± 0.02 eV, energy change -0.39 ± 0.02 eV
3. COC1(CO)CN1C; Ea = 4.12 ± 0.03 eV, energy change -0.97 ± 0.02 eV